Loss of propene: 9 computed examples (electronic energies, gas phase; closed-shell steps only; from a machine-learned potential)

(barrier; kJ/mol)
- CC(C)CC=C=CC(C)(C)C → C=C/C=C\C(C)(C)C.C=CC: 235 ± 2
- C=C(C)NC(C)C → C=CC.CC(C)=N: 242 ± 2
- C=CCNC(O)OC → C=CC.COC(=N)O: 242 ± 2
- CC=C=CC(C)C → C#CCC.C=CC: 253 ± 1
- CC(C)OP(=[NH2+])=C(N)[O-] → C=CC.NC([O-])=P(=[NH2+])O: 266 ± 3
- CCC(F)(Cl)COC(C)C → C=CC.CCC(F)(Cl)CO: 292 ± 3
- C=CCC(C)(S)N=C → C=CC.C=NC(C)=S: 313 ± 2
- C=C(C)NC(C)C → C=C(C)N.C=CC: 331 ± 2
- C=C(C)C(CN)NCl → C=CC.NC/C=N\Cl: 419 ± 2